Easiest calculated reactions found for N#CN, by partner (electronic energies, gas phase; reactants and products apart)

| partner | products | barrier (eV) | reaction energy (eV) |
|---|---|---|---|
| hydroxyborane | N#CN[BH2-][OH2+] | 0.72 ± 0.02 | -0.07 ± 0.02 |
| vinyl alcohol | N=C(N)CC=O | 0.84 ± 0.02 | -1.16 ± 0.02 |
| pyridine | N=C=N.c1ccncc1 | 0.92 ± 0.03 | 0.15 ± 0.03 |
| cyclopentadiene | NC1=N[C@@H]2C=C[C@H]1C2 | 1.04 ± 0.02 | -0.54 ± 0.03 |
| hydrogen fluoride | N=C(N)F | 1.73 ± 0.01 | -0.63 ± 0.01 |
| phosphine | N=C(N)P | 2.16 ± 0.01 | -0.71 ± 0.01 |